[R]CC(=O)N(C)C ([1,3] shift of a group): calculated barriers against R (electronic energies, gas phase; closed-shell steps only; lowest routes found; ±0.6 kcal/mol)

R = formyl: CN(C)C(=O)CC=O → C/N=C(\CC=O)OC

| R | barrier (kcal/mol) | reaction energy (kcal/mol) |
|---|---|---|
| dimethylphosphino | 71.9 | 17.5 |
| H | 72.2 | 17.1 |
| bromo | 72.4 | 17.4 |
| carbamoyl | 72.5 | 19.1 |
| chloro | 72.5 | 17.5 |
| formyl | 72.5 | 17.8 |
| trifluoromethoxy | 72.5 | 17.6 |
| methoxymethyl | 72.6 | 17.2 |
| hydroxymethyl | 72.8 | 20.1 |
| fluoromethyl | 72.8 | 18.0 |
| methylthio | 74.7 | 18.2 |